Isomers, calculated energies in kJ/mol (gas phase, no zero-point energy; best shapes found; ±3 kJ/mol)

CCCC(=S)CO  0
CCC/C(S)=C\O  9
CC/C=C(/S)CO  26
CCCC1(S)CO1  70

---

NC(=O)c1ccnc(N)n1  0
N=C(O)c1ccnc(N)n1  54
N=c1nc(C(N)=O)cc[nH]1  70
N=c1nccc(C(N)=O)[nH]1  85

---

CC(=O)Oc1ccncn1  0
O=C1CC2CN=CN=C2O1  40
O=C1CC2C=NCN=C2O1  58
C=C(O)Oc1ccncn1  84

---

N/C(Cl)=C/C=C1\CCO1  0
N=C(Cl)CC#CCCO  11
N/C(Cl)=C/C#CCCO  18